Computed reactant, transition state and product (gas phase, electronic energies; ±2 kJ/mol)

CC1=C(Br)CCCC1 → C=C.C=C(C)C(=C)Br (retro-[4+2] cycloaddition)

19
reactant, positions in Å
C -0.2 -2.0 1.4
C 0.0 -1.0 0.4
C -0.4 -0.9 -0.9
Br -1.4 -2.3 -1.6
C -0.1 0.3 -1.7
C -0.4 1.6 -1.0
C 0.2 1.6 0.5
C 0.8 0.2 0.8
H -0.7 -2.9 1.0
H -0.7 -1.7 2.3
H 0.8 -2.4 1.8
H -0.7 0.2 -2.7
H 1.0 0.2 -2.0
H 0.1 2.4 -1.5
H -1.4 1.8 -1.0
H -0.6 1.7 1.2
H 0.9 2.4 0.6
H 1.0 0.2 1.9
H 1.8 0.2 0.4

19
transition state, 267 kJ/mol above the reactant
C 0.5 -2.1 1.0
C -0.3 -1.0 0.4
C -0.3 -0.9 -1.0
Br 0.8 -2.0 -2.1
C -0.8 0.3 -1.6
C 0.5 1.8 -0.8
C 0.5 1.7 0.6
C -0.8 -0.0 1.1
H 0.3 -3.1 0.7
H 1.6 -2.0 0.8
H 0.4 -2.1 2.1
H -1.6 0.8 -1.2
H -0.6 0.4 -2.7
H -0.1 2.6 -1.3
H 1.4 1.5 -1.4
H 1.3 1.3 1.1
H -0.1 2.4 1.2
H -0.8 -0.1 2.2
H -1.6 0.6 0.7

19
product, 175 kJ/mol relative to the reactant
C 0.1 -2.6 1.1
C -0.3 -1.2 0.6
C -0.3 -1.0 -0.8
Br 1.3 -1.5 -1.8
C -1.3 -0.4 -1.6
C 0.9 2.5 -1.1
C 1.1 2.7 0.2
C -0.7 -0.3 1.4
H -0.5 -3.4 0.6
H 1.2 -2.8 0.8
H -0.0 -2.7 2.2
H -2.2 -0.2 -1.0
H -1.2 -0.2 -2.6
H 0.3 3.3 -1.7
H 1.2 1.7 -1.6
H 1.7 2.0 0.8
H 0.8 3.6 0.7
H -0.8 -0.4 2.5
H -1.0 0.7 1.1

Changing bonds at start, saddle and product (Å; atoms numbered as listed): C5-C6 1.53, 2.19, 3.72; C7-C8 1.53, 2.26, 3.71